Computed reactions, easiest found (electronic energies, gas phase; products apart; closed-shell steps only; from a machine-learned potential)

product, barrier, reaction energy (kcal/mol)

# C=CCC(=O)NCC1CC1
C=CC.O=C=NCC1CC1	57.9 ± 0.7	16.9 ± 0.7
C=CCC(=O)N1CC1CC	74.6 ± 0.7	9.8 ± 0.7
O=C1CCCN1CC1CC1	80.7 ± 2.1	-16.4 ± 0.7
C#C.C=C(O)NCC1CC1	83.0 ± 0.7	61.5 ± 0.7
C=C1CC1.C=CCC(N)=O	97.4 ± 0.7	30.0 ± 0.7

# C#CCNC(=O)C[SiH3]
C=C=COC(=N)C[SiH3]	50.3 ± 0.6	17.4 ± 0.6
C#CCN/C(O)=C/[SiH3]	59.8 ± 0.6	19.2 ± 0.6
C=C1CN1C(=O)C[SiH3]	80.3 ± 0.6	11.0 ± 0.6

# COCCC(=O)NCCF
COCC/C(O)=N\CCF	51.8 ± 0.7	15.8 ± 0.7
COC/C=C(/O)NCCF	63.9 ± 0.7	25.2 ± 0.7
C=CNC(=O)CCOC.F	66.1 ± 0.7	9.1 ± 0.7
C=C.CO.O=C=NCCF	73.4 ± 0.7	39.0 ± 0.7
CCOC.O=C=NCCF	88.4 ± 0.7	19.8 ± 0.7
C=NC(=O)CCOC.CF	95.6 ± 2.1	36.5 ± 0.7
C=N.COCCC(=O)CF	109.8 ± 0.7	40.9 ± 0.7

# CC(=O)NCS(C)(=O)=O
C=NC(C)=O.CS(=O)O	47.2 ± 0.6	39.2 ± 0.6
C/C(O)=N/CS(C)(=O)=O	53.4 ± 0.6	11.5 ± 0.6
C=S1(=O)CNC(C)(O)O1	64.1 ± 0.6	58.7 ± 0.6
C=S(=O)(O)CNC(C)=O	65.3 ± 0.7	44.7 ± 0.7
CC(=O)NC=S(C)(=O)O	67.3 ± 0.6	43.0 ± 0.6
C=C(O)NCS(C)(=O)=O	68.5 ± 0.6	25.6 ± 0.6

# O=C(COO)NCCO
OCC/N=C(/O)COO	51.7 ± 0.6	18.7 ± 0.6
O.O=C/C(O)=N/CCO	65.6 ± 0.6	-35.5 ± 0.6
C=O.CNC(=O)COO	97.9 ± 0.6	22.3 ± 0.6

# O=C(CP(=O)(O)O)NCCl
O=P(O)(O)C/C(O)=N/CCl	37.4 ± 0.7	14.6 ± 0.7
C=NC(=O)CP(=O)(O)O.Cl	45.0 ± 0.7	29.9 ± 0.7
O=P(O)(O)/C=C(\O)NCCl	50.7 ± 0.7	12.3 ± 0.7
O=P(O)(O)/C=C(/O)NCCl	60.4 ± 0.7	16.6 ± 0.7